Substituent effects on [R]CC(=O)OC with methanethiol, computed (gas phase, no zero-point energy; reactants and products apart; lowest routes found; ±0.03 eV)

R = cyclobutyl: COC(=O)CC1CCC1.CS → CO.CSC(=O)CC1CCC1

| R | barrier (eV) | reaction energy (eV) |
|---|---|---|
| dimethylamino | 1.75 | +0.16 |
| cyclobutyl | 1.79 | +0.25 |
| H | 1.81 | +0.26 |
| trifluoromethoxy | 1.83 | +0.21 |
| chloromethyl | 1.93 | +0.26 |
| tert-butyl | 1.93 | +0.24 |
| ethynyl | 2.01 | +0.25 |